Calculated relative energies of isomers, kcal/mol (electronic energies, gas phase; best shapes found; from a machine-learned potential)

| isomer | energy |
|---|---|
| C/C=N\CO/C=N\CC | 0.0 |
| C/C=N/COC/N=C/C | 0.5 ± 0.6 |
| C=CN1COCN1CC | 18.4 ± 0.6 |

| isomer | energy |
|---|---|
| CS(=O)(=O)CC(=O)C(=O)CS(C)(=O)=O | 0.0 |
| CS(=O)(=O)CC1(O)OS(C)(=O)=CC1=O | 22.8 ± 1.0 |
| CS(=O)(=O)CC(=O)C(=O)C=S(C)(=O)O | 32.8 ± 1.0 |
| C=S(C)(=O)OC(=O)C(=O)CS(C)(=O)=O | 41.6 ± 1.0 |
| C=S1(=O)CC(=O)C(O)(CS(C)(=O)=O)O1 | 42.9 ± 1.0 |
| C=S(=O)(O)CC(=O)C(=O)CS(C)(=O)=O | 48.0 ± 1.0 |

| isomer | energy |
|---|---|
| CC(=O)C(=O)/C=C(/C)O | 0.0 |
| CC(=O)/C=C(\O)C(C)=O | 0.1 ± 0.4 |
| CC1=CC(=O)C(C)(O)O1 | 1.4 ± 0.4 |
| CC(=O)CC(=O)C(C)=O | 4.3 ± 0.4 |
| C=C1OC(C)(O)CC1=O | 7.7 ± 0.4 |
| CC(=O)C(=O)/C=C(\C)O | 9.0 ± 0.4 |
| CC(=O)/C=C(/O)C(C)=O | 9.4 ± 0.4 |
| C=C(O)C(=O)CC(C)=O | 11.9 ± 0.4 |
| C=C1CC(=O)C(C)(O)O1 | 13.8 ± 0.4 |
| C=C(O)CC(=O)C(C)=O | 15.4 ± 0.4 |
| C=C1CC(O)(C(C)=O)O1 | 26.6 ± 0.4 |

| isomer | energy |
|---|---|
| CCC/C=C/OC | 0.0 |
| C=CCC(C)OC | 2.2 ± 0.3 |
| C=C(CC)COC | 2.7 ± 0.3 |
| C=CC(C)COC | 3.8 ± 0.3 |
| COC[C@H]1C[C@H]1C | 10.0 ± 0.3 |